Calculated start, saddle point and product (gas phase, electronic energies; machine-learned potential, ±0.4 kcal/mol)

CC#CC(CC)(CC)CO → C=O.CC=C=C(CC)CC (loss of formaldehyde)

Start (Å)
C -2.043 0.287 2.812
C -1.191 0.264 1.625
C -0.482 0.213 0.649
C 0.394 0.229 -0.532
C 1.429 -0.911 -0.475
C 2.181 -1.056 0.842
C -0.443 0.123 -1.822
C -1.421 -1.043 -1.868
C 1.133 1.580 -0.546
O 0.262 2.691 -0.500
H -2.451 -0.702 3.011
H -1.475 0.602 3.687
H -2.875 0.977 2.680
H 2.136 -0.746 -1.292
H 0.918 -1.849 -0.691
H 2.752 -0.163 1.092
H 1.490 -1.251 1.661
H 2.881 -1.888 0.784
H -0.985 1.060 -1.946
H 0.262 0.052 -2.655
H -1.967 -1.037 -2.812
H -2.145 -0.971 -1.059
H -0.919 -2.005 -1.786
H 1.686 1.664 -1.481
H 1.847 1.618 0.280
H -0.298 2.573 0.275

Saddle point (Å), 46.2 kcal/mol above the start
C -1.945 1.131 2.541
C -0.977 0.977 1.429
C -0.499 0.148 0.601
C 0.261 -0.119 -0.508
C 1.470 -1.031 -0.402
C 2.064 -1.131 0.992
C -0.489 -0.208 -1.831
C -1.374 -1.446 -1.939
C 1.097 1.715 -0.523
O 0.524 2.614 0.188
H -2.436 0.188 2.771
H -1.441 1.491 3.435
H -2.705 1.864 2.276
H 2.222 -0.671 -1.112
H 1.186 -2.027 -0.750
H 2.338 -0.151 1.381
H 1.348 -1.569 1.687
H 2.958 -1.754 0.985
H -1.099 0.688 -1.949
H 0.247 -0.208 -2.640
H -1.865 -1.487 -2.911
H -2.145 -1.428 -1.169
H -0.798 -2.363 -1.819
H 0.960 1.769 -1.606
H 2.078 1.359 -0.195
H -0.300 1.958 1.005

Product (Å), 17.1 kcal/mol from the start
C -1.826 0.904 2.459
C -0.817 1.290 1.414
C -0.373 0.485 0.484
C 0.071 -0.297 -0.473
C 1.302 -1.156 -0.308
C 1.887 -1.167 1.094
C -0.642 -0.382 -1.802
C -1.490 -1.646 -1.934
C 1.587 2.436 -0.731
O 1.210 3.440 -0.180
H -2.127 -0.135 2.344
H -1.414 1.039 3.459
H -2.714 1.532 2.386
H 2.053 -0.808 -1.026
H 1.057 -2.176 -0.615
H 2.162 -0.163 1.414
H 1.163 -1.550 1.810
H 2.776 -1.794 1.134
H -1.276 0.496 -1.926
H 0.104 -0.361 -2.602
H -1.970 -1.690 -2.911
H -2.267 -1.661 -1.171
H -0.887 -2.545 -1.818
H 1.218 2.148 -1.728
H 2.324 1.764 -0.268
H -0.433 2.306 1.435

Changing bonds at start, saddle and product (Å; atoms numbered as listed): C4–C9 1.54, 2.02, 3.14; O10–H26 0.96, 1.33, 2.57; C2–H26 2.82, 1.27, 1.09


CC(=O)Cc1ccco1.[OH-] → CC(=O)Cc1[c-]cco1.O (hydrogen transfer between molecules)

Start (Å)
C -0.085 1.253 -2.331
C -0.615 0.307 -1.395
C -0.393 0.833 -0.165
O 0.245 2.049 -0.269
C 0.416 2.280 -1.598
C -0.662 0.295 1.188
C 0.560 -0.293 1.857
C 1.294 -1.320 1.045
O 0.871 -0.003 2.999
H -0.076 1.186 -3.405
H -1.075 -0.668 -1.519
H 0.896 3.207 -1.856
H -1.328 -0.576 1.010
H -1.104 1.041 1.847
H 1.796 -0.828 0.209
H 2.026 -1.830 1.667
H 0.540 -1.996 0.615
O -1.478 -2.194 -0.099
H -2.029 -2.975 -0.003

Saddle point (Å), 10.3 kcal/mol above the start
C -0.263 0.949 -2.220
C -0.807 0.044 -1.227
C -0.420 0.618 -0.059
O 0.318 1.788 -0.230
C 0.389 1.955 -1.580
C -0.569 0.158 1.346
C 0.736 -0.246 2.000
C 1.765 -0.883 1.105
O 0.939 -0.075 3.188
H -0.347 0.859 -3.293
H -1.507 -1.121 -1.193
H 0.923 2.828 -1.915
H -1.193 -0.741 1.294
H -1.055 0.885 1.998
H 2.186 -0.111 0.459
H 2.549 -1.332 1.709
H 1.294 -1.613 0.448
O -2.101 -2.201 -0.963
H -3.034 -1.996 -1.068

Product (Å), 7.3 kcal/mol from the start
C -0.193 1.046 -2.214
C -0.753 0.092 -1.264
C -0.439 0.685 -0.080
O 0.271 1.894 -0.200
C 0.393 2.072 -1.542
C -0.582 0.226 1.330
C 0.725 -0.213 1.957
C 1.687 -0.934 1.050
O 0.981 -0.010 3.129
H -0.222 0.974 -3.293
H -1.527 -1.525 -1.119
H 0.898 2.973 -1.849
H -1.226 -0.657 1.303
H -1.031 0.971 1.990
H 2.109 -0.213 0.348
H 2.477 -1.391 1.641
H 1.155 -1.669 0.447
O -1.998 -2.402 -0.888
H -2.921 -2.152 -0.949

Changing bonds at start, saddle and product (Å; atoms numbered as listed): C2–H11 1.08, 1.36, 1.80; H11–O18 2.12, 1.25, 1.02